Retro-[4+2] cycloaddition, calculated barrier and reaction energy (gas phase, no zero-point energy; products apart; closed-shell steps only)

barrier, reaction energy in kcal/mol
CC1(N)C=C=NCC1 → C/C(N)=C\C#N.C=C: 22.1 ± 0.6, -24.9 ± 0.6
COCC1C=COCO1 → C=O.COC/C=C/C=O: 36.7 ± 0.4, 18.3 ± 0.4
CO[C@H]1C[C@H](C)C=C=C1C → C=COC.CC#C/C=C\C: 49.4 ± 0.5, 9.7 ± 0.4
CC1=NCOC(=N)C1(C)F → C=N/C(C)=C(/C)F.N=C=O: 52.6 ± 0.7, 15.8 ± 0.7
OC1=NN(CCl)CCO1 → C=C.O=C(O)/N=N/CCl: 57.8 ± 0.6, 28.9 ± 0.6
CSPC1=N[C@H](C)C[C@H](O)C1 → C=C(/N=C\C)PSC.C=CO: 71.9 ± 0.8, 44.9 ± 0.8